Easiest reactions found, calculated (electronic energies, gas phase; from a machine-learned potential, ±3 kJ/mol)

Start: C=C/C=C(/F)C(=C=O)OC
1. COC1=C(F)C=CCC1=O; barrier 40 kJ/mol; reaction energy -152 kJ/mol  (ring closure (ring of 6))